Calculated reactions (gas phase, electronic energies; relative to separate molecules; closed-shell steps only)

C1[C@H:1]2[CH2:2][C@@H:3]1[S:4]2.N#CC(Br)[O:5][Cl:6] → N#C[C@@H](Br)[O:5][S:4][C@@H:1](C[CH:3]=[CH2:2])[Cl:6] (two become one): broken C1–C2, C3–S4, O5–Cl6; formed C1–Cl6, S4–O5; barrier 245 ± 9 kJ/mol

CO[C@@:1]1(C)[CH2:2][C@@H:3](Br)[C:4]1=O → CO[C:1](C)=[CH2:2].O=[C:4]=[CH:3]Br (retro-[2+2] cycloaddition): broken C1–C4, C2–C3; barrier 218 ± 3 kJ/mol

C[C@:3]1([O:2][CH3:1])C[C@@H](Br)C1=[O:4] → C[C:3]1=C([OH:4])C(Br)C1.[CH2:1]=[O:2] (loss of formaldehyde): broken C1–H5, O2–C3; formed O4–H5; barrier 249 ± 3 kJ/mol

CO[C@@:1]1(C)C[C@@H:2](Br)[C:3]1=O → CO[C@@:1]1(C)C[C@:2]1(Br)[CH:3]=O (rearrangement): broken C1–C3, C2–H4; formed C1–C2, C3–H4; barrier 287 ± 3 kJ/mol

CO[C@@]1(C)C[C@@H:1](Br)C1=[O:2] → COC1(C)C[C:1](Br)=C1[OH:2] (rearrangement): broken C1–H3; formed O2–H3; barrier 344 ± 3 kJ/mol

C/[C:1](O)=C(/O)[SH:2].C/[N:3]=[CH:4]/N1CO1 → C[C@:1](O)(C(O)=[S:2])[C@@H:4](N1CO1)[NH:3]C (addition): broken S2–H5; formed C1–C4, H5–N3; barrier 57 ± 4 kJ/mol

C/[C:1](O)=C(/O)[SH:2].C/[N:3]=[CH:4]/N1CO1 → C[C:1](O)(C(O)=[S:2])[N:3](C)[CH2:4]N1CO1 (addition): broken S2–H5; formed C1–N3, H5–C4; barrier 145 ± 4 kJ/mol

N[CH2:1]/C=C\C=[CH:2]\O → N/[CH:1]=C\C=C/[CH2:2]O ([1,5] hydrogen shift): broken C1–H3; formed C2–H3; barrier 168 ± 2 kJ/mol

NC/[CH:1]=C\C=[CH:2]\O → NC[C@H:1]1C=C[C@H:2]1O (ring closure (ring of 4)): formed C1–C2; barrier 175 ± 2 kJ/mol

O/[CH:2]=C/C=C\C[NH2:1] → O[CH:2]1[CH-]C=CC[NH2+:1]1 (ring closure (ring of 6)): formed N1–C2; barrier 177 ± 2 kJ/mol

O/C=[CH:3]/C=C\[CH2:2][NH2:1] → OC=[C:3]=CC=[CH2:2].[NH3:1] (loss of ammonia): broken N1–C2, C3–H4; formed N1–H4; barrier 268 ± 2 kJ/mol

CC(C[NH:2]C#[C:1]C)[N:3]=[S:4] → CC1C[N:2]=C=[C:1](C)[S:4][NH:3]1 (rearrangement): broken N2–H5; formed C1–S4, N3–H5; barrier 62 ± 9 kJ/mol

C[C:1]#CNC[CH:2](C)N=S → C[CH:1]=C=[NH+]C/[C:2](C)=N/[S-] ([1,5] hydrogen shift): broken C2–H3; formed C1–H3; barrier 149 ± 9 kJ/mol

C#CC(=C=[CH2:1])[CH2:2][Br:3] → C#CC(C#[CH:1])=[CH2:2].[BrH:3] (loss of hydrogen bromide): broken C1–H4, C2–Br3; formed Br3–H4; barrier 196 ± 2 kJ/mol

C#CC(=[C:1]=C)[CH2:2][Br:3] → C#CC([C:1](=C)[Br:3])=[CH2:2] ([1,3] shift of a group): broken C2–Br3; formed C1–Br3; barrier 197 ± 9 kJ/mol

C=C=C([C:2]#[CH:1])[CH2:3]Br → C=C=C1[C:2](=[CH2:1])[CH:3]1Br (rearrangement): broken C3–H4; formed C1–H4, C2–C3; barrier 341 ± 9 kJ/mol